Calculated reactions (gas phase, no zero-point energy; products apart; ±0.03 eV)

C[P:3](C=[CH2:4])[C:2](=C=[CH2:1])CS>>C/[P:3]=C/[CH2:4][CH2:1]C#[C:2]CS
broken C2-P3; formed C1-C4
barrier 1.25 eV, energy change 0.22 eV

C=CP(C)[C:2](=C=[CH2:1])[CH2:3][SH:4]>>C=CP(C)[C:2]#C[CH3:1].[CH2:3]=[S:4]
broken C2-C3, S4-H5; formed C1-H5
barrier 1.70 eV, energy change 1.02 eV

C=C=C(C[SH:1])P(C)[CH:2]=[CH2:3]>>C=C=C1C[S:1][CH2:3][CH2:2]P1C
broken S1-H4; formed S1-C3, C2-H4
barrier 2.99 eV, energy change -0.92 eV